Calculated reactions, lowest barriers found (electronic energies, gas phase; relative to the pair in contact; products in contact; from a machine-learned potential)

O=CF.[Cl-]

| product | barrier (kJ/mol) | reaction energy (kJ/mol) | kind |
|---|---|---|---|
| F.[C-]#[O+].[Cl-] | 130 ± 1 | -27 ± 1 | loss of hydrogen fluoride |

F.[C-]#CC(=O)OC

| product | barrier (kJ/mol) | reaction energy (kJ/mol) | kind |
|---|---|---|---|
| COC([O-])=C=CF | 95 ± 2 | 33 ± 2 | addition |
| C#CC([O-])(F)OC | 131 ± 2 | 54 ± 2 | addition |
| C=C=C=O.C=O.[F-] | 222 ± 2 | 162 ± 2 | loss of fluoride |
| O=C1C=CCO1.[F-] | 261 ± 3 | -101 ± 2 |  |
| C=C1COC1=O.[F-] | 304 ± 2 | -8 ± 2 |  |